Computed activation energies (gas phase, electronic energies; ±0.8 kcal/mol)

reaction, barrier (kcal/mol)
C=C1CC1(O)/N=C(\N=N)OC>>C=C1CNN=C(OC)N=C1O,26.2
C=C1CC1(O)/N=C(\N=N)OC>>C=C1CC(N=N)(OC)N=C1O,30.2
C=C1CC1(O)/N=C(\N=N)OC>>C=C1CC(O)=NC(OC)=NN1,37.2
C=C1CC1(O)/N=C(\N=N)OC>>C.C=C1CC1(O)N=C=O.N#N,68.0